Computed reactions, easiest found (electronic energies, gas phase; relative to the pair in contact; products in contact; ±0.4 kcal/mol)

C=C=CCF.[Cl-]

| product | reaction energy (kcal/mol) | barrier (kcal/mol) | kind |
|---|---|---|---|
| [CH2-]/C(Cl)=C\CF | 17.0 | 20.6 | addition |
| [CH2-]/C(Cl)=C/CF | 18.5 | 21.6 | addition |
| C=C=CCCl.[F-] | 23.8 | 31.2 | substitution at carbon |

* * *

C=C=CCF.[BH4-]

| product | reaction energy (kcal/mol) | barrier (kcal/mol) | kind |
|---|---|---|---|
| B.[CH2-]/C=C\CF | 6.5 | 18.7 | hydrogen transfer between molecules |
| B.[CH2-]/C=C/CF | 6.7 | 19.1 | hydrogen transfer between molecules |
| B.C/[C-]=C/CF | 19.2 | 20.2 | hydrogen transfer between molecules |
| B.C=C=CC.[F-] | 13.7 | 29.8 | loss of fluoride |